Calculated reactions, lowest barriers found (electronic energies, gas phase; relative to separate molecules)

# B1C=COC1.CC(N)PO
1. C[C@H](N)PO[C@H]1CBCO1; energy change -2.3 ± 0.7 kcal/mol   Ea = 39.2 ± 0.7 kcal/mol
2. C[C@H](N)P(O)[C@H]1BCOC1; energy change -12.1 ± 0.7 kcal/mol   Ea = 47.5 ± 2.1 kcal/mol